Lowest calculated barriers found (gas phase, electronic energies; relative to separate molecules; closed-shell steps only; machine-learned potential)

reaction, barrier, reaction energy (kcal/mol)
CO/C=C\S>>CS/C=C\O,56 ± 2,-13 ± 1
CO/C=C\S>>COC[C]S,61 ± 1,46 ± 1
CO/C=C\S>>COCC=S,77 ± 1,4 ± 1
B1CC2=C[NH+]=[C-]N12.CCN1N=C(C)NOS1>>CCn1sonc(C)n1[C@H]1N[C]N2BC[C@H]12,34 ± 1,-5 ± 1
B1CC2=C[NH+]=[C-]N12.CCN1N=C(C)NOS1>>CCN1SONC2(C)C3NC(=[N+]4[BH-]5CC534)N12,64 ± 1,50 ± 1